Calculated reactions (gas phase, no zero-point energy)

# C=CC(F)(CC)NCC

| product | barrier (kcal/mol) | kind |
|---|---|---|
| C=C/C(=C/C)NCC.F | 36 ± 1 | loss of hydrogen fluoride |
| C=C/C(CC)=N/CC.F | 39 ± 1 | loss of hydrogen fluoride |
| C=C=C(CC)NCC.F | 45 ± 1 | loss of hydrogen fluoride |
| C=C.C=CC(N)(F)CC | 77 ± 1 | loss of ethylene |
| C.C=CC(F)(CC)N=C | 89 ± 2 | loss of methane |
| C=C.CC/N=C(\F)CC | 104 ± 1 | loss of ethylene |
| C=C/C(F)=N/CC.CC | 105 ± 1 | loss of ethane |
| CCNC1(F)CCCC1 | 107 ± 1 |  |

---

# N/C=C(/Br)C(O)NOCS

| product | barrier (kcal/mol) | kind |
|---|---|---|
| N[C@@H]1SCON[C@@H](O)[C@@H]1Br | 35 ± 1 |  |
| N=C/C(Br)=C/NOCS.O | 40 ± 1 | loss of water |
| N/C=C(/Br)C(N)=O.OCS | 61 ± 1 |  |
| N=C(O)/C(Br)=C\N.OCS | 62 ± 1 |  |
| N/C=C(Br)\C=N/OCS.O | 63 ± 1 | loss of water |

---

# O=C(Cl)ONCC(O)Cl

| product | barrier (kcal/mol) | kind |
|---|---|---|
| Cl.O=CCNOC(=O)Cl | 39 ± 1 | loss of hydrogen chloride |
| N=CC(O)Cl.O=C(O)Cl | 40 ± 1 |  |
| Cl.O=C(Cl)ON/C=C/O | 54 ± 1 | loss of hydrogen chloride |
| N[C@@H](OC(=O)Cl)[C@H](O)Cl | 56 ± 1 |  |